Calculated reaction energies (gas phase, electronic energies; products apart; machine-learned potential, ±3 kJ/mol)

reaction, reaction energy (kJ/mol)
CC[C@H](C)O[Si@@H](CO)[C@H](C)Br>>CC[C@H](C)O[Si@@](Br)(CC)CO  -168
CC[C@H](C)O[Si@@H](CO)[C@H](C)Br>>C=CCC.C[C@H](Br)[Si@@H](O)CO  66
CC[C@H](C)O[Si@@H](CO)[C@H](C)Br>>CCBr.CC[C@H](C)O[Si@H]1CO1  53
CC[C@H](C)O[Si@@H](CO)[C@H](C)Br>>CC(Br)[SiH2]CO.CCC(C)=O  170
CC[C@H](C)O[Si@@H](CO)[C@H](C)Br>>CC[C@H](C)O[Si@](C)(O)[C@H](C)Br  -237
CC[C@H](C)O[Si@@H](CO)[C@H](C)Br>>CCC(C)O/[SiH]=C(/C)Br.CO  215
C#C/C(C)=C1\ON=CCC1=O>>C#CC(=C)C1=C(O)CC=NO1  27
C#C/C(C)=C1\ON=CCC1=O>>C#CC(C)=C=C=O.C=CN=O  267